Retro-[2+2] cycloaddition: 6 computed examples (gas phase, electronic energies; closed-shell steps only; machine-learned potential, ±0.6 kcal/mol)

(barrier; kcal/mol)
- CCC1(C=S)CN=C1C → C=C(C=S)CC.CC#N: 43
- C=NOC1CC(=N)O1 → C=C=N.C=NOC=O: 53
- C#CS[C@H](N)[C@@H]1CO[C@]1(O)F → C#CSC(N)C=C.O=C(O)F: 56
- SSC1(S)CCO1 → C=C.O=C(S)SS: 58
- SCOC1C=CO1 → C#C.O=COCS: 58
- C=C=C1OC(N)C1(C)C → C=C=C=C(C)C.NC=O: 61